Calculated relative energies of isomers, kJ/mol (gas phase, no zero-point energy; best shapes found; from a machine-learned potential, ±3 kJ/mol)

isomer,energy
C=C(CC(C)N)N(C)C,0
C=C(C)C(CN)N(C)C,26
C/C=C\C(CN)N(C)C,28
C[C@@H]1C[C@]1(CN)N(C)C,46